[R]C[Si](C)(C)Cl with hydroxyborane: calculated barriers against R (gas phase, electronic energies; reactants and products apart; lowest routes found; ±3 kJ/mol)

R = silyl: BO.C[Si](C)(Cl)C[SiH3] → BO[Si](C)(Cl)C[SiH3].C

| R | barrier (kJ/mol) | reaction energy (kJ/mol) |
|---|---|---|
| silyl | 200 | -104 |
| chloromethyl | 201 | -103 |
| trifluoromethyl | 204 | -99 |
| acetyl | 204 | -103 |
| chloro | 211 | -99 |
| trifluoromethoxy | 219 | -97 |
| difluoromethyl | 225 | -102 |